Isomers, calculated energies in kJ/mol (gas phase, electronic energies; best shapes found; ±2 kJ/mol)

| isomer | energy |
|---|---|
| CC1(C)NC=CO1 | 0 |
| C=C(C)NCC=O | 8 |
| CC(C)=[NH+]/C=C\[O-] | 38 |
| C=C(C)O/C=C\N | 51 |
| C=C(C)OCC=N | 54 |

| isomer | energy |
|---|---|
| C/C(O)=C(/C)C=N | 0 |
| C=C(O)/C(C)=C\N | 7 |
| C=C(O)/C(C)=N/C | 10 |
| CC(=O)C1(C)CN1 | 21 |
| C=C(O)C1(C)CN1 | 67 |
| C[C@@]1(O)N2C[C@@]21C | 125 |
| C=[NH+][C-](C)C(=C)O | 127 |